[R]CC(=O)OC(C)=O with imidazole (addition): calculated barriers against R (electronic energies, gas phase; relative to separate molecules; lowest routes found; machine-learned potential, ±4 kJ/mol)

R = trifluoromethyl: CC(=O)OC(=O)CC(F)(F)F.c1c[nH]cn1 → CC(=O)O[C@](O)(CC(F)(F)F)[C@@H]1C=NC=N1

barrier, reaction energy (kJ/mol)
R = H, 181, 16
R = ethyl, 188, 29
R = trifluoromethyl, 191, 22
R = fluoromethyl, 194, 17
R = methylsulfonyl, 197, 17